Calculated reactions, lowest barriers found (gas phase, electronic energies; relative to separate molecules; ±0.9 kcal/mol)

C=C1PC=C1Br.N=CP1NC1=O
  [O-]C1=P([C@H]2NCC3=C(Br)[C@H]2P3)=[NH+]1   Ea = 21.9 kcal/mol   ΔE = 6.8 kcal/mol
  [O-]C1=P([C@H]2CC3=C(Br)[C@H](N2)P3)=[NH+]1   Ea = 29.6 kcal/mol   ΔE = 18.3 kcal/mol